Loss of hydrogen fluoride: 17 computed examples (electronic energies, gas phase; products apart; closed-shell steps only; from a machine-learned potential, ±2 kJ/mol)

(reaction energy; kJ/mol)
- CC1(F)NCN1 → CC1=NCN1.F: +49
- CC1(F)NCCON1S → CC1=NCCON1S.F: +50
- CC(F)(Cl)C(O)=S → CC1(Cl)SC1=O.F: +71
- C/C(SN)=C(\O)C(C)(C)F → CC1=C([O-])C(C)(C)[S+]1N.F: +110
- CNC(=O)OC(N)F → CNC(=O)OC=N.F: +62
- C=C1CC(N)(F)C1=C → C=C1CC(=N)C1=C.F: +56
- CC(NF)C(=O)CO → CC(=N)C(=O)CO.F: -164
- C[SiH2][C@@]1(N)CC(C)=C[C@@H]1F → C[SiH2]C1(N)C=CC(C)=C1.F: +36
- N=C(F)CC1(N)CC1 → F.N=C1CC2(CC2)N1: +89
- C[C@@H]1C[C@H](F)[C@H](C)C1(C)C → C[C@@H]1C=C[C@H](C)C1(C)C.F: +63
- O=C1CCN=NC1(F)Cl → F.O=C1CC=NN=C1Cl: +13
- C[C@@H](Br)[C@@](C)(O)F → C/C(O)=C(/C)Br.F: +95
- CC/C(C)=C(\CC)C1(F)CC1 → C=C(CC)C(CC)=C1CC1.F: +76
- CC1(F)CCC1 → CC1=CCC1.F: +86
- C[SiH2]C(=C=O)CCF → C=CC(=C=O)[SiH2]C.F: +40
- C[C@@H](N)C1=C[C@](F)(Cl)O[C@@H]1C → C[C@@H](N)C1=C=C(Cl)O[C@@H]1C.F: +274
- C=C/C=N\C(=C\CC)CF → C=C/C=N\C(=C)/C=C/C.F: +25